Computed reactions and barriers (gas phase, no zero-point energy; reactants and products apart; closed-shell steps only; from a machine-learned potential, ±0.7 kcal/mol)

C[Si](C)(C)/[CH:1]=C/c1cccc[cH:2]1>>C[Si](C)(C)[C@@H:1]1C=C2C=CC=C[C@H:2]21
formed C1–C2
activation energy 62 kcal/mol, energy change +47 kcal/mol

* * *

CC([CH:1](CCC#N)C[NH2:2])=[O:3]>>C/C(=[C:1](\CCC#N)C[NH2:2])[OH:3]
broken C1–H4, N2–H5; formed N2–H4, O3–H5
activation energy 51 kcal/mol, energy change +7 kcal/mol

C[C:2](C(CCC#N)C[NH2:1])=[O:3]>>C[C@:2]1([OH:3])[C@@H](CCC#N)C[NH:1]1
broken N1–H4; formed N1–C2, O3–H4
activation energy 53 kcal/mol, energy change +13 kcal/mol

C[C:3](C(CN)C[CH2:1]C#[N:2])=[O:4]>>C[C@@:3]1([OH:4])[C@H](CN)C[CH:1]=C=[N:2]1
broken C1–H5; formed N2–C3, O4–H5
activation energy 63 kcal/mol, energy change +52 kcal/mol

N#CCCC(CN)C([CH3:1])=[O:2]>>N#CCCC(CN)C(=[CH2:1])[OH:2]
broken C1–H3; formed O2–H3
activation energy 70 kcal/mol, energy change +12 kcal/mol

CC([CH:1](CN)CC[C:2]#[N:3])=[O:4]>>CC1=[C:1](CN)CC[C:2](=[NH:3])[O:4]1
broken C1–H5; formed C2–O4, N3–H5
activation energy 80 kcal/mol, energy change +7 kcal/mol

CC(=O)C(CN)C[CH2:1]C#[N:2]>>CC(=O)C(CN)C[CH:1]=C=[NH:2]
broken C1–H3; formed N2–H3
activation energy 92 kcal/mol, energy change +27 kcal/mol

* * *

C[N:3]=[N+]=[N-:4].[CH2:1]=[CH2:2]>>C[N:3]1N=[N:4][CH2:1][CH2:2]1
formed C1–N4, C2–N3
activation energy 18 kcal/mol, energy change -29 kcal/mol

C[N:3]=[N+:4]=[N-].[CH2:1]=[CH2:2]>>C[N:3]1[CH2:1][CH2:2]1.N#[N:4]
broken N3–N4; formed C1–N3, C2–N3
activation energy 35 kcal/mol, energy change -55 kcal/mol

CN=[N+]=[N-:3].[CH2:1]=[CH2:2]>>C/N=N\[N:3]1[CH2:1][CH2:2]1
formed C1–N3, C2–N3
activation energy 47 kcal/mol, energy change +7 kcal/mol

* * *

C[CH:3](C=[C:4](F)F)[CH2:2][CH3:1]>>C/[CH:3]=C/[CH:4](F)F.[CH2:1]=[CH2:2]
broken C1–H5, C2–C3; formed C4–H5
activation energy 61 kcal/mol, energy change +21 kcal/mol

* * *

OC=[C:4]=N[CH2:3][S:2][CH3:1]>>O/C=[CH:4]/N=[CH2:3].[CH2:1]=[S:2]
broken C1–H5, S2–C3; formed C4–H5
activation energy 37 kcal/mol, energy change +10 kcal/mol

CSC[N:1]=C=C[OH:2]>>CSC[NH+:1]=C=C[O-:2]
broken O2–H3; formed N1–H3
activation energy 42 kcal/mol, energy change +7 kcal/mol

CSCN=[C:1]=C[OH:2]>>CSC/N=[CH:1]/C=[O:2]
broken O2–H3; formed C1–H3
activation energy 52 kcal/mol, energy change -23 kcal/mol

C[S:1][CH2:2]N=C=[CH:3]O>>C[SH:1].O[C:3]#CN=[CH2:2]
broken S1–C2, C3–H4; formed S1–H4
activation energy 62 kcal/mol, energy change +35 kcal/mol

* * *

COc1ccc([CH:2]=[CH2:1])cc1.N[NH2:3]>>COc1ccc([CH2:2][CH2:1][NH:3]N)cc1
broken N3–H4; formed C1–N3, C2–H4
activation energy 50 kcal/mol, energy change -18 kcal/mol

COc1ccc([CH:2]=[CH2:1])cc1.N[NH2:3]>>COc1ccc([CH:2]([CH3:1])[NH:3]N)cc1
broken N3–H4; formed C1–H4, C2–N3
activation energy 52 kcal/mol, energy change -20 kcal/mol